Isomers by computed energy, kcal/mol (gas phase, no zero-point energy; best shapes found)

CC[C@H]1C(=O)CCC[C@H]1C  0.0
CCCC(C)C(=C=O)CC  26.2 ± 0.4
CCC1(C=O)[C@H](C)C[C@H]1C  27.4 ± 0.4
CCC[C@H]1C[C@]1(C=O)CC  28.0 ± 0.4

---

CC(O)(C=O)/C(N)=C/N  0.0
C[C@]1(/C(N)=C/N)O[C@H]1O  12.4 ± 0.6
C[C@]1(O)[C@@H](O)[C@]1(N)C=N  16.5 ± 0.6

---

FC1COC/C1=C/[SiH2]Cl  0.0
FC1C/C(=C(/[SiH3])Cl)CO1  24.5 ± 0.6
FC1COC/C1=C(\[SiH3])Cl  37.3 ± 0.6
C=C([C@H]([SiH3])Cl)[C@H](F)C=O  40.5 ± 0.6
C=C(F)/C(CO)=C(/[SiH3])Cl  45.8 ± 0.6

---

C/C=C1/CCC=NS1  0.0
C=CC(=S)CCC=N  13.4 ± 0.6
C[C@H]1C2=S=N[C@@H]1CC2  54.7 ± 2.1